Isomers, calculated energies in kJ/mol (gas phase, electronic energies; best shapes found; from a machine-learned potential, ±2 kJ/mol)

| isomer | energy |
|---|---|
| C=CC(=O)C(C)S | 0 |
| C/C(C=O)=C/CS | 12 |
| C=CC(C)(S)C=O | 25 |
| C[C@]12CCS[C@H]1O2 | 27 |
| C/C=C(/C)OC=S | 33 |
| C=CC(C)(O)C=S | 52 |
| C=C[C@]1(C)O[C@@H]1S | 98 |

| isomer | energy |
|---|---|
| CC1=C(C)OC(=O)CC1 | 0 |
| CC1=C(C)OC(O)=CC1 | 79 |
| C/C(O)=C(\C)CC=C=O | 137 |

| isomer | energy |
|---|---|
| C[C@H]1S[C@H](Cl)NC1=O | 0 |
| C[C@H]1SC(Cl)=N[C@H]1O | 71 |
| C[C@H]1SC=NO[C@@H]1Cl | 227 |
| C[C@@H]1C=[N+]([O-])[C@@H](Cl)S1 | 266 |
| C[C@H]1S[C@H](Cl)N2O[C@@H]12 | 281 |

| isomer | energy |
|---|---|
| CC(Br)COC=O | 0 |
| CC(Br)(C=O)CO | 40 |
| C[C@]1(Br)CO[C@H]1O | 92 |

| isomer | energy |
|---|---|
| CCC[N+](=N)[S-] | 0 |
| SN1CCCN1 | 10 |
| [S-]N1CCC[NH2+]1 | 91 |

| isomer | energy |
|---|---|
| CCC1(CC)C=C(C)OC1 | 0 |
| C/C=C1/OCC1(CC)CC | 81 |
| CCC(=C=C(C)CO)CC | 99 |
| CC#CC(CC)(CC)CO | 104 |

| isomer | energy |
|---|---|
| C=C(C=N)P(C)Br | 0 |
| CP12=C(CBr)C1N2 | 71 |
| C/P=C(/C=N)CBr | 81 |
| C=P/C(=C\N)CBr | 89 |

| isomer | energy |
|---|---|
| NCOCCCOC=O | 0 |
| NCOC1OCCCO1 | 22 |
| C=CCOC(O)OCN | 69 |

| isomer | energy |
|---|---|
| C=C(C)N(C)CC=O | 0 |
| C=COC(C)(C)N=C | 22 |
| C=COC1(C)CN1C | 94 |
| C=CO/C(C)=[N+](/[CH2-])C | 190 |

| isomer | energy |
|---|---|
| CCC(O)C(=S)SC | 0 |
| CCSC(C=O)SC | 29 |
| CCS/C(=C/O)SC | 51 |